Reactions found by calculation (gas phase, electronic energies; relative to separate molecules; products apart, ions in contact; closed-shell steps only; machine-learned potential)

reactant: C=C1N[C@@H:1]([OH:2])[C@@H:3](C#[N:4])[C@H]1Cl
product: C=C(N[CH:1]=[O:2])C(Cl)[CH:3]=C=[NH:4]
bonds: broken C1-C3, O2-H5; formed N4-H5
reaction energy: 20 ± 1 kcal/mol
barrier: 42 ± 1 kcal/mol

reactant: C=C1[C@H](Cl)[C@H](C#N)[C@H:2]([OH:3])[NH:1]1
product: C=C([C@H](Cl)[C@H](C#N)[CH:2]=[O:3])[NH2:1]
bonds: broken N1-C2, O3-H4; formed N1-H4
reaction energy: 10 ± 1 kcal/mol
barrier: 49 ± 1 kcal/mol

reactant: N#C[C@H]1[C@@H](Cl)C(=[CH2:1])[NH:2][C@H:3]1[OH:4]
product: N#C[C@@H]([C@@H](Cl)C([CH3:1])=[NH:2])[CH:3]=[O:4]
bonds: broken N2-C3, O4-H5; formed C1-H5
reaction energy: 4 ± 1 kcal/mol
barrier: 50 ± 1 kcal/mol

reactant: C=C1[C@H](Cl)[C@H](C#N)[C@H:2]([OH:3])[NH:1]1
product: C=C1[C@H](Cl)[C@H](C#N)[CH:2]=[N:1]1.[OH2:3]
bonds: broken N1-H4, C2-O3; formed O3-H4
reaction energy: 14 ± 1 kcal/mol
barrier: 58 ± 1 kcal/mol

reactant: CC[C:1](B(C)N)([OH:2])[Cl:3]
product: CC[C:1](B(C)N)=[O:2].[ClH:3]
bonds: broken C1-Cl3, O2-H4; formed Cl3-H4
reaction energy: 13 ± 1 kcal/mol
barrier: 34 ± 1 kcal/mol

reactant: C/C(C[NH2:3])=C(\O)[C:1](C)=[NH:2]
product: CC1=C(O)[C:1](C)([NH2:2])[NH:3]C1
bonds: broken N3-H4; formed C1-N3, N2-H4
reaction energy: -10 ± 1 kcal/mol
barrier: 47 ± 1 kcal/mol

reactant: CC(=N)/C(=C(/C)[CH2:2][NH2:3])[OH:1]
product: CC(=N)C(C(C)=[CH2:2])=[O:1].[NH3:3]
bonds: broken O1-H4, C2-N3; formed N3-H4
reaction energy: 7 ± 1 kcal/mol
barrier: 70 ± 1 kcal/mol

reactant: CC(=N)/C(O)=[C:1](/C)[CH2:2][NH2:3]
product: CC(=N)/C(O)=[CH:1]/C.[CH2:2]=[NH:3]
bonds: broken C1-C2, N3-H4; formed C1-H4
reaction energy: 18 ± 1 kcal/mol
barrier: 105 ± 1 kcal/mol

reactant: C/C(CN)=C(\O)[C:2]([CH3:1])=[NH:3]
product: C/C(CN)=C(\O)[C:2]#[N:3].[CH4:1]
bonds: broken C1-C2, N3-H4; formed C1-H4
reaction energy: 9 ± 1 kcal/mol
barrier: 110 ± 2 kcal/mol

reactant: CS/C(F)=N/[OH:3].O=[N:1][C:2]12CN1C2
product: C1N2C[CH:2]12.CS/C(F)=N/[O:3][N:1]=O
bonds: broken N1-C2, O3-H4; formed N1-O3, C2-H4
reaction energy: 6 ± 1 kcal/mol
barrier: 56 ± 1 kcal/mol

reactant: CC(OC/C(=[O+]/CC=O)[OH:1])=[O:2]
product: CC(OCC(OCC=O)=[O:1])=[OH+:2]
bonds: broken O1-H3; formed O2-H3
reaction energy: -1 ± 1 kcal/mol
barrier: 15 ± 1 kcal/mol

reactant: CC(=O)OC/[C:1](=[O+]/[CH2:3]C=[O:4])[OH:2]
product: CC(=O)OC[c:1]1o[cH:3]c[o+:4]1.[OH2:2]
bonds: broken C1-O2, C3-H5; formed C1-O4, O2-H5
reaction energy: 7 ± 1 kcal/mol
barrier: 62 ± 1 kcal/mol

reactant: CC[C@@H](P[C@@H](C)N)[CH:1]([OH:2])[OH:3]
product: CC[C@@H](P[C@@H](C)N)[CH:1]=[O:2].[OH2:3]
bonds: broken C1-O3, O2-H4; formed O3-H4
reaction energy: 11 ± 1 kcal/mol
barrier: 43 ± 1 kcal/mol

reactant: CC[C@@H:1](P[C@@H](C)N)[CH:2](O)[OH:3]
product: CC[CH2:1]PC(C)N.O[CH:2]=[O:3]
bonds: broken C1-C2, O3-H4; formed C1-H4
reaction energy: 3 ± 1 kcal/mol
barrier: 83 ± 1 kcal/mol

reactant: C=C([C@H](C)N)[C@@H:1]([OH:2])[F:3]
product: C=C(C(C)N)[CH:1]=[O:2].[FH:3]
bonds: broken C1-F3, O2-H4; formed F3-H4
reaction energy: 9 ± 1 kcal/mol
barrier: 46 ± 1 kcal/mol

reactant: CC1=C[S:1][C@@H:2]1[C@H](C)F
product: C/C(C=[S:1])=[CH:2]\C(C)F
bonds: broken S1-C2
reaction energy: -2 ± 1 kcal/mol
barrier: 27 ± 1 kcal/mol

reactant: CC1=CS[C@@H]1[C@H:1]([CH3:2])[F:3]
product: CC1=CSC1[CH:1]=[CH2:2].[FH:3]
bonds: broken C1-F3, C2-H4; formed F3-H4
reaction energy: 15 ± 1 kcal/mol
barrier: 61 ± 1 kcal/mol

reactant: CC1=CS[C@@H:1]1[C@H:2](C)[F:3]
product: CC1=CS/[C:1]1=[CH:2]/C.[FH:3]
bonds: broken C1-H4, C2-F3; formed F3-H4
reaction energy: 13 ± 1 kcal/mol
barrier: 63 ± 1 kcal/mol

reactant: CC1=[CH:1]S[C@@H:2]1[C@@H:3](F)[CH3:4]
product: CC1=[CH:2]S[CH2:1]1.F[CH:3]=[CH2:4]
bonds: broken C2-C3, C4-H5; formed C1-H5
reaction energy: 29 ± 1 kcal/mol
barrier: 65 ± 1 kcal/mol

reactant: CCC(C=C(C)[CH3:2])=[O:1]
product: CC/C(=C/C(C)=[CH2:2])[OH:1]
bonds: broken C2-H3; formed O1-H3
reaction energy: 10 ± 1 kcal/mol
barrier: 32 ± 1 kcal/mol

reactant: CCC(C=[C:2](C)C)=[O:1]
product: CCC1=C[C:2](C)(C)[O:1]1
bonds: formed O1-C2
reaction energy: 23 ± 1 kcal/mol
barrier: 51 ± 1 kcal/mol

reactant: CCC(=[O:1])[CH:2]=C(C)C
product: CCC([OH:1])=[C:2]=C(C)C
bonds: broken C2-H3; formed O1-H3
reaction energy: 26 ± 1 kcal/mol
barrier: 71 ± 1 kcal/mol

reactant: C[c:1]1nc(P)c[o:2]1
product: C[C:1]#[N+]/C(P)=C\[O-:2]
bonds: broken C1-O2
reaction energy: 45 ± 1 kcal/mol
barrier: 46 ± 1 kcal/mol

reactant: Cc1nc([PH2:1])[cH:2]o1
product: CC1=NC(=[PH:1])[CH2:2]O1
bonds: broken P1-H3; formed C2-H3
reaction energy: 8 ± 1 kcal/mol
barrier: 73 ± 1 kcal/mol

reactant: Pc1nc([CH3:1])o[cH:2]1
product: PC1=NC(=[CH2:1])O[CH2:2]1
bonds: broken C1-H3; formed C2-H3
reaction energy: 20 ± 1 kcal/mol
barrier: 91 ± 1 kcal/mol

reactant: C[c:1]1nc([PH2:2])c[o:3]1
product: C/[CH:1]=N/C(C=[O:3])=[PH:2]
bonds: broken C1-O3, P2-H4; formed C1-H4
reaction energy: 25 ± 1 kcal/mol
barrier: 97 ± 1 kcal/mol

reactant: CC[N:1]([PH2:2])[O:3]CSC
product: CC[N:1]=[PH:2].CSC[OH:3]
bonds: broken N1-O3, P2-H4; formed O3-H4
reaction energy: -18 ± 1 kcal/mol
barrier: 49 ± 1 kcal/mol

reactant: CC[N:1](P)[O:2][CH2:3][S:4]C
product: CC[N+:1]#[PH2].C[S-:4].[O:2]=[CH2:3]
bonds: broken N1-O2, C3-S4
reaction energy: 44 ± 2 kcal/mol
barrier: 54 ± 2 kcal/mol

reactant: CC[N:1]([PH2:2])[O:3]CSC
product: CC[NH+:1]=[PH:2].CSC[O-:3]
bonds: broken N1-O3, P2-H4; formed N1-H4
reaction energy: 18 ± 1 kcal/mol
barrier: 56 ± 1 kcal/mol

reactant: CSC[O:4][N:3](P)[CH2:2][CH3:1]
product: CSC[O:4][CH2:2][N:3](P)[CH3:1]
bonds: broken C1-C2, N3-O4; formed C1-N3, C2-O4
reaction energy: -30 ± 1 kcal/mol
barrier: 86 ± 1 kcal/mol

reactant: N/N=C/CC1=[CH:1][CH:2]1[OH:3]
product: N/N=C/CC(=[CH2:1])[CH:2]=[O:3]
bonds: broken C1-C2, O3-H4; formed C1-H4
reaction energy: -41 ± 1 kcal/mol
barrier: 37 ± 1 kcal/mol

reactant: N/N=C/C[C:1]1=C[CH:2]1[OH:3]
product: N/N=C/C/[CH:1]=C/[CH:2]=[O:3]
bonds: broken C1-C2, O3-H4; formed C1-H4
reaction energy: -40 ± 1 kcal/mol
barrier: 38 ± 1 kcal/mol